Computed activation energies (gas phase, no zero-point energy; closed-shell steps only)

# COC=[N+](C)C
* C[N+](C)(C)C=O, barrier 73 ± 1 kcal/mol
* C=O.C=[N+](C)C, barrier 85 ± 1 kcal/mol
* C.C[N+]#COC, barrier 92 ± 1 kcal/mol
* C/[NH+]=C(/C)OC, barrier 93 ± 1 kcal/mol
* C=[NH+]C(C)OC, barrier 95 ± 1 kcal/mol
# CS(=O)#CN=O
* C=S=O.[C-]#[N+]O, barrier 40 ± 1 kcal/mol
* C=S(O)#CN=O, barrier 54 ± 1 kcal/mol
* C[S+]1O/C1=N\[O-], barrier 56 ± 1 kcal/mol
* C#[N+][O-].C=S=O, barrier 58 ± 2 kcal/mol
# CC(C)(C=O)C(O)(S)CS
* CC1(C)[C@@H](O)SC[C@]1(O)S, barrier 34 ± 1 kcal/mol
* CC(C)=CO.O=C(S)CS, barrier 37 ± 1 kcal/mol
* CC(C)(C=O)C(=S)CS.O, barrier 39 ± 1 kcal/mol
* CC(C)=CO.OC(=S)CS, barrier 40 ± 1 kcal/mol
* CC1(C)[C@@H](O)S[C@@]1(O)CS, barrier 47 ± 1 kcal/mol
* CC(C)(C=O)/C(O)=C/S.S, barrier 49 ± 1 kcal/mol
* CC(C)(C=O)C(=O)CS.S, barrier 49 ± 1 kcal/mol
* CC(C)(C=O)/C(S)=C/S.O, barrier 65 ± 1 kcal/mol
* CC(C)C=O.OC(=S)CS, barrier 74 ± 1 kcal/mol
* CC(C)C=O.O=C(S)CS, barrier 85 ± 1 kcal/mol
# C=C(OC)SS
* COC(C)=S=S, barrier 28 ± 1 kcal/mol
* C=C=S=S.CO, barrier 47 ± 1 kcal/mol
* CCC(=O)SS, barrier 69 ± 1 kcal/mol